Calculated reactions, lowest barriers found (gas phase, no zero-point energy; reactants and products apart; closed-shell steps only; from a machine-learned potential)

{
 "reactant": "B/C=C(\\O)Cl.CCP(O)CC",
 "reactions_kcal_mol": [
  {
   "product": "BC=C=O.CCP(O)CC.Cl",
   "barrier": 25.1,
   "reaction_energy": 0.3,
   "error": 0.8,
   "type": "loss of hydrogen chloride"
  },
  {
   "product": "BCC(O)(Cl)OP(CC)CC",
   "barrier": 43.0,
   "reaction_energy": -12.8,
   "error": 0.8,
   "type": "addition"
  },
  {
   "product": "BCC(O)(Cl)CCP(O)CC",
   "barrier": 75.9,
   "reaction_energy": -16.1,
   "error": 0.8,
   "type": "addition"
  }
 ]
}

* * *

{
 "reactant": "C=C(C=N)/N=C(\\CC)OC",
 "reactions_kcal_mol": [
  {
   "product": "CC/C(=N\\C1=CNC1)OC",
   "barrier": 59.1,
   "reaction_energy": 21.7,
   "error": 0.7,
   "type": "ring closure (ring of 4)"
  },
  {
   "product": "C=C1C=NC(CC)(OC)N1",
   "barrier": 64.0,
   "reaction_energy": -7.0,
   "error": 0.7
  },
  {
   "product": "C=C.C=C(C=N)/N=C/OC",
   "barrier": 100.8,
   "reaction_energy": 31.7,
   "error": 2.1,
   "type": "loss of ethylene"
  }
 ]
}